Calculated reaction energies (gas phase, no zero-point energy; closed-shell steps only; machine-learned potential, ±0.6 kcal/mol)

reaction, reaction energy (kcal/mol)
Brc1ccc(C2CC2)s1>>C/C=C/c1ccc(Br)s1,-10.9
Brc1ccc(C2CC2)s1>>C=CCc1ccc(Br)s1,-5.2
Brc1ccc(C2CC2)s1>>C=C(C)c1ccc(Br)s1,-11.2
Brc1ccc(C2CC2)s1>>C=C/C=C1\CC=C(Br)S1,+7.3
Brc1ccc(C2CC2)s1>>BrC12C=CC(=CCC1)S2,+37.8
Brc1ccc(C2CC2)s1>>S=C(Br)C=C=CC1CC1,+41.2
Brc1ccc(C2CC2)s1>>S/C(Br)=C\C=C=C1CC1,+55.7
Nc1ccc(N)s1>>N=C1CC=C(N)S1,+4.6
Nc1ccc(N)s1>>NC=C=CC(N)=S,+25.7
Nc1ccc(N)s1>>N=C1C=CC(N)S1,+3.5
Nc1ccc(N)s1>>NC#CCC(N)=S,+29.1